Lowest calculated barriers found (electronic energies, gas phase; reactants and products apart; closed-shell steps only)

Reactant: O=C=C1CP1C1CS1
Product: O=C=C1CC2SP2C1
Reaction energy: -161 ± 2 kJ/mol
Barrier: 191 ± 3 kJ/mol

Reactant: O=C=C1CP1C1CS1
Product: O=C1SC[C@@H]2P3C[C@@]123
Reaction energy: -121 ± 2 kJ/mol
Barrier: 204 ± 2 kJ/mol

Reactant: O=C=C1CP1C1CS1
Product: O=C(CC=S)C1=PC1
Reaction energy: +31 ± 2 kJ/mol
Barrier: 214 ± 9 kJ/mol

Reactant: O=C=C1CP1C1CS1
Product: C=CSP1CC1=C=O
Reaction energy: -23 ± 2 kJ/mol
Barrier: 220 ± 9 kJ/mol

Reactant: O=C=C1CP1C1CS1
Product: O=C=C1CP1/C=C\S
Reaction energy: +10 ± 2 kJ/mol
Barrier: 227 ± 9 kJ/mol

Reactant: O=C=C1CP1C1CS1
Product: O=C=CC/P=C1\CS1
Reaction energy: +26 ± 2 kJ/mol
Barrier: 248 ± 3 kJ/mol

Reactant: O=C=C1CP1C1CS1
Product: C=C(C=O)/P=C1/CS1
Reaction energy: +6 ± 2 kJ/mol
Barrier: 278 ± 4 kJ/mol

Reactant: C=C=NC1=CCC1
Product: C=C=NC(=C)C=C
Reaction energy: -33 ± 2 kJ/mol
Barrier: 154 ± 2 kJ/mol

Reactant: C=C=NC1=CCC1
Product: C#CN=C1CCC1
Reaction energy: +25 ± 2 kJ/mol
Barrier: 226 ± 2 kJ/mol

Reactant: C=C=NC1=CCC1
Product: C1=CC2CCC2=N1
Reaction energy: -77 ± 2 kJ/mol
Barrier: 295 ± 2 kJ/mol

Reactant: C=C=NC1=CCC1
Product: C=C/N=C1/C=CC1
Reaction energy: -33 ± 2 kJ/mol
Barrier: 329 ± 2 kJ/mol

Reactant: C=NC#CCl.NCC(F)ON
Product: C=N/[C-]=C(/Cl)[NH2+]CC(F)ON
Reaction energy: +47 ± 3 kJ/mol
Barrier: 79 ± 3 kJ/mol

Reactant: CC(C)(F)/C(=C/O)SO
Product: CC(C)(F)C(=S)C=O.O
Reaction energy: +8 ± 3 kJ/mol
Barrier: 118 ± 3 kJ/mol

Reactant: CC(C)(F)/C(=C/O)SO
Product: CC(C)(F)C(C=O)[SH]=O
Reaction energy: +61 ± 3 kJ/mol
Barrier: 264 ± 3 kJ/mol

Reactant: COP1CC1N.NBC#CF
Product: COPC(N)CB(N)C#CF
Reaction energy: -124 ± 3 kJ/mol
Barrier: 171 ± 3 kJ/mol

Reactant: N=C(S)C1(O)CCO1
Product: N=C(S)C(=O)CCO
Reaction energy: -53 ± 2 kJ/mol
Barrier: 164 ± 2 kJ/mol

Reactant: N=C(S)C1(O)CCO1
Product: C=C.N=C(S)C(=O)O
Reaction energy: -10 ± 2 kJ/mol
Barrier: 229 ± 2 kJ/mol

Reactant: N=C(S)C1(O)CCO1
Product: NC(=S)C1(O)CCO1
Reaction energy: -50 ± 2 kJ/mol
Barrier: 252 ± 2 kJ/mol

Reactant: N=C(S)C1(O)CCO1
Product: N=C(S)C1=CCO1.O
Reaction energy: +113 ± 2 kJ/mol
Barrier: 320 ± 2 kJ/mol

Reactant: N=C(S)C1(O)CCO1
Product: CCOC(=O)C(=N)S
Reaction energy: -90 ± 2 kJ/mol
Barrier: 322 ± 9 kJ/mol

Reactant: CCC(SC)/C(C)=C(/C)O
Product: CC/C=C(\C)C(C)=O.CS
Reaction energy: +41 ± 3 kJ/mol
Barrier: 131 ± 3 kJ/mol

Reactant: CCC(SC)/C(C)=C(/C)O
Product: CC.CS/C=C(/C)C(C)=O
Reaction energy: +37 ± 3 kJ/mol
Barrier: 283 ± 3 kJ/mol

Reactant: CCC(SC)/C(C)=C(/C)O
Product: CS[C@@H]1CC[C@](C)(O)[C@@H]1C
Reaction energy: -46 ± 3 kJ/mol
Barrier: 444 ± 3 kJ/mol

Reactant: C=NC(=C)/C(N)=C(/C)CO
Product: C=C1[N-]CC(C)(CO)C1=[NH2+]
Reaction energy: +70 ± 9 kJ/mol
Barrier: 146 ± 3 kJ/mol

Reactant: C=NC(=C)/C(N)=C(/C)CO
Product: C=NC1(C)OCC(C)=C1N
Reaction energy: -74 ± 3 kJ/mol
Barrier: 236 ± 3 kJ/mol

Reactant: C=NC(=C)/C(N)=C(/C)CO
Product: C#N.C=C=C(N)C(C)CO
Reaction energy: +75 ± 3 kJ/mol
Barrier: 250 ± 3 kJ/mol

Reactant: C=NC(=C)/C(N)=C(/C)CO
Product: C=NC(=C)C(=N)C(=C)C.O
Reaction energy: +34 ± 3 kJ/mol
Barrier: 278 ± 3 kJ/mol

Reactant: C=NC(=C)/C(N)=C(/C)CO
Product: C=NC(=C)C(=N)C(C)CO
Reaction energy: -9 ± 3 kJ/mol
Barrier: 282 ± 3 kJ/mol

Reactant: C=C(C#CO)/C(=C\O)CC
Product: CC/C(=C/O)C(C)=C=C=O
Reaction energy: -119 ± 2 kJ/mol
Barrier: 241 ± 2 kJ/mol

Reactant: O=C1N=CC1F
Product: O=C=N/C=C/F
Reaction energy: -90 ± 2 kJ/mol
Barrier: 93 ± 2 kJ/mol

Reactant: O=C1N=CC1F
Product: C#N.O=C=CF
Reaction energy: +85 ± 2 kJ/mol
Barrier: 186 ± 2 kJ/mol

Reactant: O=C1N=CC1F
Product: O=C(F)C1C=N1
Reaction energy: -3 ± 2 kJ/mol
Barrier: 277 ± 2 kJ/mol

Reactant: C1=CSCC2CC=12
Product: C=CCC#CC=S
Reaction energy: -103 ± 2 kJ/mol
Barrier: 37 ± 2 kJ/mol

Reactant: C1=CSCC2CC=12
Product: C#CC1=CC1.C=S
Reaction energy: +146 ± 2 kJ/mol
Barrier: 204 ± 2 kJ/mol

Reactant: C=C/C(S)=C\C#N
Product: N#CC1CC=C1S
Reaction energy: +43 ± 2 kJ/mol
Barrier: 191 ± 2 kJ/mol

Reactant: C=C/C(S)=C\C#N
Product: C=CC(=S)CC#N
Reaction energy: +10 ± 2 kJ/mol
Barrier: 222 ± 2 kJ/mol

Reactant: C=C/C(S)=C\C#N
Product: SC1=CCN=C=C1
Reaction energy: +200 ± 2 kJ/mol
Barrier: 239 ± 2 kJ/mol

Reactant: C=C/C(S)=C\C#N
Product: C=C.N#CC=C=S
Reaction energy: +136 ± 2 kJ/mol
Barrier: 317 ± 9 kJ/mol